Reactions found by calculation (gas phase, electronic energies; products apart)

reactant: C/[CH:1]=C(/NCF)N(O)[SH:2]
product: C[CH2:1]/C(NCF)=[N+](/O)[S-:2]
bonds: broken S2-H3; formed C1-H3
reaction energy: -12 ± 1 kcal/mol
barrier: 28 ± 1 kcal/mol

reactant: FCN/C(=C/[CH3:1])[N:2](S)[OH:3]
product: FCN/C(C=[CH2:1])=[N:2]\S.[OH2:3]
bonds: broken C1-H4, N2-O3; formed O3-H4
reaction energy: -33 ± 1 kcal/mol
barrier: 33 ± 2 kcal/mol

reactant: C/[CH:1]=C(/NCF)[N:2](S)[OH:3]
product: C[CH:1](/C(NCF)=[N:2]/S)[OH:3]
bonds: broken N2-O3; formed C1-O3
reaction energy: -48 ± 1 kcal/mol
barrier: 35 ± 2 kcal/mol

reactant: C/C=C(/NCF)[N:1]([OH:2])[SH:3]
product: C/C=C(/NCF)[N:1]=[S:3].[OH2:2]
bonds: broken N1-O2, S3-H4; formed O2-H4
reaction energy: -21 ± 2 kcal/mol
barrier: 36 ± 1 kcal/mol

reactant: C/C=C(\N(O)S)[NH:1][CH2:2][F:3]
product: C/C=C(\N(O)S)[N:1]=[CH2:2].[FH:3]
bonds: broken N1-H4, C2-F3; formed F3-H4
reaction energy: 14 ± 1 kcal/mol
barrier: 51 ± 1 kcal/mol